Isomers, calculated energies in kcal/mol (gas phase, no zero-point energy; best shapes found)

isomer,energy
C=C1C=N[C@]2(C)S[C@H]12,0.0
CC1=NC2CC2=CS1,25.0 ± 0.6
C#CC/C=N/C(C)=S,30.0 ± 0.6
C=C1NC2CC2=CS1,35.5 ± 0.6
C=C=NC1C/C1=C/S,50.9 ± 0.6

isomer,energy
CCOCC(F)(Cl)N=C=O,0.0
CC/N=C1\OCC(F)(Cl)O1,1.9 ± 0.7
CCOCC(F)(Cl)OC#N,26.7 ± 0.7

isomer,energy
CC(=O)C(N)C(=O)NCN(C)C,0.0
CN(C)CNC(=O)C(N)CC=O,6.3 ± 0.8
CN(C)CNC(=O)[C@H](N)[C@@H]1CO1,28.6 ± 0.8

isomer,energy
C=C1CCOC(=O)C1,0.0
C=C1CCC(=O)OC1,1.0 ± 0.3
C=C1C=C(OO)CC1,73.5 ± 0.3
C=C1CCC2(C1)OO2,76.3 ± 0.3
C=C1CC=C(OO)C1,78.7 ± 0.3
C=C1CC/C(=[O+]/[O-])C1,97.7 ± 0.3
C=C1CC/C(=[O+]\[O-])C1,98.0 ± 0.3

isomer,energy
CC1=C(F)CNSC1C,0.0
CC1=C(C)C(F)(CN)S1,3.0 ± 0.6
C/C(S)=C(C)/C(F)=C/N,4.3 ± 0.6
CC(=S)/C(C)=C(/F)CN,4.4 ± 0.6
C=C(S)/C(C)=C(/F)CN,9.6 ± 0.6
C=C(F)/C(C)=C(/C)SN,13.7 ± 0.6
C/C(=C1/CS1)C(F)CN,14.2 ± 0.6

isomer,energy
OC1=NCCC[C@H]1[C@H](O)P,0.0
C/N=C(\O)C1(C(O)P)CC1,25.1 ± 0.7
C=N/C(O)=C(\CC)C(O)P,25.5 ± 0.7

isomer,energy
CSCNC(=O)C(N)F,0.0
CSC/N=C(/O)C(N)F,15.2 ± 0.6
CSCN/C(O)=C(/N)F,26.8 ± 0.6

isomer,energy
CC/C(O)=C1/CCPC1,0.0
C/C=C(/CP)C(=O)CC,11.0 ± 0.6
CC/C(O)=C1\CPC1C,15.9 ± 0.6
C=C/C(CP)=C(\O)CC,19.5 ± 0.6
C/C=C1\[C@H](P)[C@@]1(O)CC,39.3 ± 0.6

isomer,energy
O=COCC(=O)[SiH2]F,0.0
O=C1COC(F)O[SiH2]1,15.3 ± 0.6
O=C([SiH3])COC(=O)F,39.1 ± 0.6
OC1(F)OC=C([SiH3])O1,43.4 ± 0.6
F[C@H]1OC[C@@]2(O[SiH2]2)O1,43.6 ± 0.6
O=C(F)O/C=C(/O)[SiH3],46.0 ± 0.6
O=C(F)OCC(O)=[SiH2],61.5 ± 0.6

isomer,energy
CNC(=O)C(N)[Si](C)(C)C,0.0
CN/C(=C\N)O[Si](C)(C)C,1.4 ± 0.7
CN[C@]1(O)N[C@H]1[Si](C)(C)C,37.3 ± 0.7
[CH2-][Si](C)(C)[NH2+]CC(=O)NC,40.5 ± 0.7
C[NH2+]/C([O-])=C(/N)[Si](C)(C)C,42.0 ± 0.7